Retro-[4+2] cycloaddition, calculated reaction energy (gas phase, no zero-point energy; products apart; closed-shell steps only; ±0.6 kcal/mol)

(reaction energy; kcal/mol)
OC1N=C(F)CCO1 | C=C(F)/N=C/O.C=O | 33
CC1=CN(O)CC(C)(C)O1 | C=C(C)C.CC(=O)/C=N/O | 13
NC1=COCSC1F | C=S.N/C(C=O)=C\F | 23
COC1=C(Br)SCC(=O)O1 | C=C=O.COC(=O)C(=S)Br | 21
C[C@@H]1SCC2=C[C@H]21 | C=C1C=C1.CC=S | 35
NCN1CC(O)(S)N=C=N1 | C=NCN.N#C/N=C(\O)S | -39
C[C@@]1(F)CC=CO[C@@]1(C)F | C/C(F)=C(/C)F.C=CC=O | 41
C=C1CC2=C1CSCO2 | C=C1CC(=O)C1=C.C=S | 25
CC1=CN2CNC1C2 | C=N.CC1=CCN=C1 | 4
C1=C2CCC2OCN1 | C=O.N=CC1=CCC1 | 23
S=C1CSC2=CC1O2 | C=C=S.S=C1C=CO1 | 3
C=C1C=NCOC1CC | C=C=CN=C.CCC=O | 46